Calculated reactions (electronic energies, gas phase; machine-learned potential)

C=[C:1]1[C@](C)(O)[C@@H:2]1[OH:3] → C=[CH:1]C(C)(O)[CH:2]=[O:3] (rearrangement): broken C1-C2, O3-H4; formed C1-H4; Ea = 2.07 ± 0.01 eV

CC(/C(F)=C(/C)[PH:2]O)=[NH:1] → CC(/C(F)=C(/C)[NH2:1])=[P:2]/O ([1,5] hydrogen shift): broken P2-H3; formed N1-H3; Ea = 1.10 ± 0.03 eV

CC(/C(F)=[C:2](/C)P[OH:3])=[NH:1] → C/C(=C(\F)[C:2]1(C)P[O:3]1)[NH2:1] (rearrangement): broken O3-H4; formed N1-H4, C2-O3; Ea = 1.75 ± 0.03 eV

S[C@@H]1C[NH:3][C@H:2]1[OH:1] → SC(C[NH2:3])[CH:2]=[O:1] (rearrangement): broken O1-H4, C2-N3; formed N3-H4; Ea = 1.72 ± 0.02 eV

O[C@@H:1]1[NH:2][CH2:3][C@H:4]1S → O[CH:1]=[NH:2].S[CH:4]=[CH2:3] (retro-[2+2] cycloaddition): broken C1-C4, N2-C3; Ea = 2.40 ± 0.02 eV

O[C@@H]1N[CH2:1][C@H:2]1[SH:3] → OC(N[CH3:1])[CH:2]=[S:3] (rearrangement): broken C1-C2, S3-H4; formed C1-H4; Ea = 3.14 ± 0.02 eV